Easiest reactions found, calculated (gas phase, electronic energies; products apart; closed-shell steps only; machine-learned potential)

From CC/C=C(\F)CON

| product | barrier (kJ/mol) | reaction energy (kJ/mol) | kind |
|---|---|---|---|
| C=C(F)CCC.N=O | 194 ± 3 | 92 ± 2 |  |

From C[C@@H]1[C@@H](C#CCl)[C@@]1(Cl)Br

| product | barrier (kJ/mol) | reaction energy (kJ/mol) | kind |
|---|---|---|---|
| CC(Br)/C(Cl)=C\C#CCl | 173 ± 9 | -66 ± 3 |  |
| C=CC(Cl)(Br)C=C=CCl | 237 ± 9 | -45 ± 3 |  |
| Br.CC1=C(Cl)C1C#CCl | 298 ± 9 | 154 ± 3 | loss of hydrogen bromide |

From S[C@@H]1PCO[C@@H]1CCl

| product | barrier (kJ/mol) | reaction energy (kJ/mol) | kind |
|---|---|---|---|
| ClCC1OC[PH2]2SC12 | 205 ± 2 | 144 ± 2 |  |
| C=P[C@@H](S)[C@H](O)CCl | 249 ± 2 | 40 ± 2 |  |
| S[PH]1=CC(CCl)OC1 | 294 ± 9 | 107 ± 2 | [1,2] shift of a group |
| OCPC(S)/C=C/Cl | 304 ± 2 | 61 ± 2 |  |
| OCP/C(S)=C\CCl | 340 ± 3 | 50 ± 2 |  |
| S=CPCOCCCl | 341 ± 2 | 87 ± 2 |  |
| C=[PH]1OC(CCl)C1S | 368 ± 9 | 81 ± 2 | [1,2] shift of a group |